Calculated reactions (gas phase, no zero-point energy; relative to separate molecules)

From O=C1N2CC12S

| product | barrier (kcal/mol) | kind |
|---|---|---|
| OC1=NCC1=S | 18 ± 1 |  |
| C=C(S)N=C=O | 30 ± 1 |  |
| O=C1NCC1=S | 42 ± 1 |  |
| O=C=NCC=S | 45 ± 1 |  |

From [N-]=[N+]=NCO

| product | barrier (kcal/mol) | kind |
|---|---|---|
| N#N.N=CO | 35 ± 1 | loss of nitrogen |
| C=O.[N-]=[N+]=N | 38 ± 1 | loss of formaldehyde |
| N=N/N=C/O | 52 ± 1 | [1,4] hydrogen shift |
| C=N/N=N\O | 66 ± 1 | [1,4] shift of a group |

From CC#C/C(C=O)=N/[SiH2]C

| product | barrier (kcal/mol) | kind |
|---|---|---|
| CC#CC1=CO[SiH](C)N1 | 39 ± 1 |  |
| CC=C=C=N[SiH2]C.[C-]#[O+] | 41 ± 1 | loss of carbon monoxide |

From C=CC=C.O=C(O)CS

| product | barrier (kcal/mol) | kind |
|---|---|---|
| C/C=C\CSCC(=O)O | 34 ± 1 | addition |
| OC1(CS)CC=CCO1 | 38 ± 1 | [4+2] cycloaddition |
| C=C=CCC(O)(O)CS | 55 ± 1 | addition |

From C=CO.SCC1CC1

| product | barrier (kcal/mol) | kind |
|---|---|---|
| CC=O.SCC1CC1 | 28 ± 1 |  |
| CC(O)SCC1CC1 | 43 ± 1 | addition |
| OCCSCC1CC1 | 54 ± 1 | addition |
| O[C@@H]1CC[C@@H](CS)C1 | 65 ± 2 |  |
| C[C@@H](O)[C@H](S)C1CC1 | 81 ± 1 | addition |

From O.[N-]=[N+]=NCCF

| product | barrier (kcal/mol) | kind |
|---|---|---|
| [N-]=[N+](O)NCCF | 51 ± 1 | addition |
| F.[N-]=[N+]=NCCO | 65 ± 1 |  |
| [NH-]/[N+](O)=N/CCF | 69 ± 1 | addition |
| ON/N=N\CCF | 73 ± 1 | addition |

From C=CCS.O=[N+]([O-])O

| product | barrier (kcal/mol) | kind |
|---|---|---|
| ON1OCC(CS)O1 | 28 ± 1 | [3+2] cycloaddition |
| O=[N+]([O-])OCCCS | 34 ± 1 | addition |
| C=CC[SH]=O.O=[NH+][O-] | 48 ± 2 |  |
| C=CC[SH]=O.O=NO | 50 ± 1 | substitution at oxygen |
| O=[N+]([O-])C(CO)CS | 52 ± 1 |  |

From CC(=O)NCS.Cl

| product | barrier (kcal/mol) | kind |
|---|---|---|
| CC(O)(Cl)NCS | 13 ± 1 | addition |